Loss of hydrogen fluoride, calculated (electronic energies, gas phase; products apart; closed-shell steps only; from a machine-learned potential, ±0.5 kcal/mol)

reaction energy in kcal/mol
FC1(Cl)CBNC1>>ClC1=CBNC1.F  10.6
COCCF>>C=COC.F  7.1
C[SiH](F)C(C)(C)C>>C[SiH]1CC1(C)C.F  74.3
CC(C)CCF>>CC1(C)CC1.F  17.2